Calculated reaction path (electronic energies, gas phase; ±0.8 kcal/mol)

C[C@H]1BNC[C@]1(C=O)C(=O)Cl → C=[NH+][BH-]1OC=C(C(=O)Cl)C1C ([3,3] sigmatropic shift)

Reactant (Å):
C 0.865 0.980 1.764
C 0.128 0.922 0.432
B 0.827 1.428 -0.897
N 0.276 0.697 -1.948
C -0.690 -0.306 -1.532
C -0.367 -0.468 -0.015
C 0.738 -1.524 0.020
O 1.908 -1.243 0.010
C -1.587 -0.932 0.741
O -2.114 -0.392 1.650
Cl -2.270 -2.473 0.103
H 0.259 0.567 2.571
H 1.079 2.018 2.014
H 1.809 0.445 1.726
H -0.776 1.539 0.525
H 1.614 2.305 -1.048
H 0.451 0.809 -2.930
H -0.577 -1.245 -2.076
H -1.722 0.032 -1.663
H 0.400 -2.572 -0.026

Transition state (Å), 19.8 kcal/mol above it:
C 0.656 0.999 1.880
C 0.077 0.876 0.475
B 1.140 0.947 -0.734
N 0.294 0.693 -2.025
C -0.837 0.023 -1.703
C -0.384 -0.548 0.162
C 0.756 -1.280 -0.213
O 1.720 -0.555 -0.623
C -1.576 -1.143 0.761
O -2.430 -0.564 1.350
Cl -1.748 -2.911 0.454
H -0.083 0.755 2.645
H 0.998 2.017 2.054
H 1.514 0.337 2.013
H -0.756 1.571 0.362
H 2.045 1.715 -0.809
H 0.833 0.228 -2.744
H -1.148 -0.814 -2.321
H -1.647 0.598 -1.271
H 0.833 -2.358 -0.289

Product (Å), at +3.1 kcal/mol:
C 0.524 1.161 1.806
C -0.025 0.594 0.493
B 1.078 0.572 -0.686
N 0.382 0.642 -2.145
C -0.851 0.728 -2.439
C -0.277 -0.894 0.600
C 0.695 -1.581 -0.051
O 1.585 -0.844 -0.707
C -1.355 -1.459 1.366
O -2.205 -0.866 1.957
Cl -1.399 -3.273 1.379
H -0.178 1.011 2.627
H 0.717 2.229 1.708
H 1.464 0.675 2.066
H -0.952 1.128 0.264
H 1.962 1.383 -0.703
H 1.016 0.506 -2.926
H -1.183 0.678 -3.467
H -1.569 0.852 -1.641
H 0.825 -2.654 -0.081

Bond lengths, start to saddle to product (Å; atoms in order): C5–C6 1.56, 2.00, 3.49; B3–O8 3.02, 1.61, 1.50